CC1CS1 with 6 partners: lowest computed barriers found (gas phase, no zero-point energy; relative to separate molecules; products apart, ions in contact; closed-shell steps only; machine-learned potential)

dimethylborane: CB(C)CC1CS1.[H][H], barrier 28.6 ± 0.5 kcal/mol, ΔE 2.8 ± 0.5 kcal/mol
methylenetrimethylphosphorane: CC1CCP(C)(C)(C)S1, barrier 40.4 ± 0.8 kcal/mol, ΔE -37.5 ± 0.6 kcal/mol
methanol: COC(C)CS, barrier 43.6 ± 0.4 kcal/mol, ΔE -14.7 ± 0.4 kcal/mol
hydroxylamine: CC(CS)NO, barrier 44.5 ± 0.4 kcal/mol, ΔE -19.6 ± 0.4 kcal/mol
silane: CC(C)S[SiH3], barrier 60.6 ± 2.1 kcal/mol, ΔE -42.3 ± 0.3 kcal/mol
methyl vinyl ether: C/C=[O+]/C.C=CC[S-], barrier 62.9 ± 2.1 kcal/mol, ΔE 54.0 ± 2.1 kcal/mol